Computed reactions, easiest found (gas phase, electronic energies; products apart; closed-shell steps only; from a machine-learned potential, ±1 kcal/mol)

**C/C=C1\N(P)CC1(F)OC**

| product | reaction energy (kcal/mol) | barrier (kcal/mol) | kind |
|---|---|---|---|
| C=O.CCC1=C(F)CN1P | 27.1 | 63.2 | loss of formaldehyde |
| C=CC1=C(F)CN1P.CO | 32.8 | 91.9 | loss of methanol |


**O=CC(/C=C/CF)Oc1ccccc1**

| product | reaction energy (kcal/mol) | barrier (kcal/mol) | kind |
|---|---|---|---|
| O=C1C=CC=CC1O/C=C/C=C/CF | 25.1 | 53.4 | [3,3] sigmatropic shift |
| O=C[C@H]1OC2=C[C@H]3C=C[C@@H]2[C@@H]1[C@@H]3CF | 36.4 | 58.7 |  |
| O=C/C=C\C=C\F.Oc1ccccc1 | 7.7 | 80.0 |  |